Ring closure (ring of 4), calculated (gas phase, electronic energies; closed-shell steps only; machine-learned potential)

reaction energy in eV
O=C=C(O)/N=C/C1=CC1>>O=C1C(O)=NC1C1=CC1  -0.68 ± 0.03
NC(=O)C(=C=S)C(=O)Cl>>NC(=O)C1=C(Cl)OC1=S  +1.01 ± 0.03
C=C(/N=C/C)OCN>>CC1CC(OCN)=N1  -0.09 ± 0.02
C=CC(F)=C=C(F)PN>>NP/C(F)=C1/CC=C1F  -0.29 ± 0.03
C=C/C(=C/OCO)C(C)C>>CC(C)C1=CCC1OCO  +0.35 ± 0.02
C=C([SiH2]C)C(=O)C(C)(Cl)Br>>C[SiH2]C1=C(C(C)(Cl)Br)OC1  +0.91 ± 0.03
C=CC=[NH2+]>>C1=C[NH2+]C1  +1.00 ± 0.01
C=C(C)C(=C/O)/C(=C\C)NN>>C=C(C)C1=C(NN)[C@@H](C)[C@@H]1O  +0.21 ± 0.03
C=CC(=O)C(=C)SN>>C=C(SN)C1=CCO1  +1.11 ± 0.02
C1=C2CC2=NCO1>>C1C2=C1N1COC21  +2.92 ± 0.02